Isomers by computed energy, kcal/mol (gas phase, no zero-point energy; best shapes found; from a machine-learned potential)

| isomer | energy |
|---|---|
| CSSCC(C)=S | 0 |
| CS[C@@]1(C)S[C@@H]1S | 8 ± 1 |
| CSC(C)(S)C=S | 9 ± 1 |

| isomer | energy |
|---|---|
| C[C@@]1(N)NC[C@@H](Cl)C1=O | 0 |
| CC(=N)C(=O)C(Cl)CN | 8 ± 1 |
| CC(=N)/C(O)=C(\Cl)CN | 13 ± 1 |
| CC(=N)[C@@H](O)[C@H](Cl)C=N | 14 ± 1 |
| CC(=N)[C@@]1(O)NC[C@@H]1Cl | 18 ± 1 |
| C[C@@H]1NNC[C@@H](Cl)C1=O | 22 ± 1 |

| isomer | energy |
|---|---|
| C=C1CCC(Br)=C1C | 0 |
| CC1=C(Br)CC12CC2 | 36 ± 1 |
| C=C(Br)C(C)=C1CC1 | 40 ± 1 |
| C=C=C(Br)CC1CC1 | 46 ± 1 |
| CCC1=CC(Br)=C1C | 61 ± 1 |

| isomer | energy |
|---|---|
| COC(=N)/N=C(/[SiH3])CO | 0 |
| COC(/N=C(/C)[SiH3])=N\O | 29 ± 1 |
| C=C([SiH3])/N=C(\NO)OC | 33 ± 1 |
| COC(=N\O)/N=C(\C)[SiH3] | 33 ± 1 |
| COC(/N=C(\C)[SiH3])=[NH+]/[O-] | 43 ± 1 |
| COC1(NO)CC([SiH3])=N1 | 47 ± 1 |

| isomer | energy |
|---|---|
| C[C@@H]1C[C@H]2CCO[C@]21Cl | 0 |
| C=C(C)/C(Cl)=C/CCO | 9 ± 1 |
| C=C(C)/C(Cl)=C\CCO | 11 ± 1 |
| CC1=C(Cl)C(CCO)C1 | 15 ± 1 |

| isomer | energy |
|---|---|
| C#CC(=O)C(=S)C(=O)F | 0 |
| O=C(F)OC=C=C=C=S | 5 ± 1 |
| C#CC(=C=S)OC(=O)F | 9 ± 1 |
| C#CC#CSOC(=O)F | 23 ± 1 |
| O=C(F)OC1=CC1=C=S | 34 ± 1 |
| FC12OC=C1C(=C=S)O2 | 70 ± 1 |

| isomer | energy |
|---|---|
| [O-]c1c[n+]#cc(F)c1F | 0 |
| OC1=C=NC(F)=C=C1F | 13 ± 2 |
| O=C=C1N=C1/C(F)=C/F | 14 ± 2 |
| N#C[C@@]1(O)C2=C(F)[C@]21F | 21 ± 2 |
| OC1=C=N[C]C(F)=C1F | 21 ± 2 |

| isomer | energy |
|---|---|
| CC[C@H]1SC[C@@H](C)[C@H]1C | 0 |
| C[C@H]1[C@H](S)CCC1(C)C | 1 ± 1 |
| C[C@H]1C(S)[C@H](C)C1(C)C | 17 ± 1 |
| C=C(C)[C@@H](C)[C@H](S)CC | 18 ± 1 |

| isomer | energy |
|---|---|
| CC1=COPC1(C)C | 0 |
| CP/C(C)=C(/C)C=O | 15 ± 1 |
| C/P=C(\C)C(C)C=O | 17 ± 1 |
| C/P=C(C)/C(C)=C\O | 20 ± 1 |
| C/C(=C/O)C1(C)CP1 | 26 ± 1 |
| CO/C=C(/C)C(C)=P | 36 ± 1 |
| C/P=C(/C)C1(C)CO1 | 37 ± 1 |

| isomer | energy |
|---|---|
| C=C(C#CCOC)CC | 0 |
| CCC1C#CCOCC1 | 5 ± 1 |
| COCC#CC1(C)CC1 | 7 ± 1 |
| C=C=C=C(CC)COC | 8 ± 1 |